[1,6] hydrogen shift, calculated (electronic energies, gas phase)

(barrier, reaction energy; kJ/mol)
CC(=O)OCC(=N)[O-] → C=C([O-])OCC(N)=O: 75 ± 2, 18 ± 2
N=C=C(P)OC#CF → N#C/C(P)=[O+]\[C-]=C\F: 141 ± 2, -38 ± 9
C=C([BH2-]C=[NH2+])C(N)=O → C=C([BH2-]C=N)C(=[NH2+])O: 165 ± 2, 130 ± 2
N=C1P/C(=C/S)CS1 → NC1=[PH]=C(C=S)CS1: 163 ± 2, 77 ± 2